Calculated reactions, lowest barriers found (gas phase, electronic energies; products apart; from a machine-learned potential, ±0.5 kcal/mol)

{
  "reactant": "CN/C(C[SiH3])=N/N",
  "reactions_kcal_mol": [
    {
      "product": "C/N=C(\\C[SiH3])NN",
      "barrier": 45,
      "reaction_energy": 2,
      "type": "[1,3] hydrogen shift"
    },
    {
      "product": "C[NH2+]/C(=C\\[SiH3])[N-]N",
      "barrier": 63,
      "reaction_energy": 41,
      "type": "[1,3] hydrogen shift"
    },
    {
      "product": "CN=C=NN.C[SiH3]",
      "barrier": 94,
      "reaction_energy": 30
    }
  ]
}